Isomers by computed energy, kJ/mol (electronic energies, gas phase; best shapes found; ±1.8 kJ/mol)

CCC(=C=C=C=O)CC  0
CC[C@H]1C(=C=C=O)[C@H]1C  57
CCC1(CC)C2=C1C2=O  157